Isomers, calculated energies in kJ/mol (gas phase, electronic energies; best shapes found; machine-learned potential, ±2 kJ/mol)

| isomer | energy |
|---|---|
| CC1=C(SS)C1Cl | 0 |
| CC1(Cl)CC1=S=S | 2 |
| CC1=CC1(Cl)SS | 10 |
| CC1(Cl)C=C1SS | 11 |
| C/C(Cl)=C\[C]SS | 25 |
| CC(S)(Cl)C1=CS1 | 53 |

| isomer | energy |
|---|---|
| N=CNC(=O)O | 0 |
| N=C(O)/C=N/O | 234 |
| O=C1NC1NO | 387 |

| isomer | energy |
|---|---|
| CC12OC3CC1[BH2-][S+]2C3 | 0 |
| CC1=[O+][C@@H]2CS[BH2-][C@H]1C2 | 10 |
| BC1=C(C)SCC(O)C1 | 39 |

| isomer | energy |
|---|---|
| S=CC1CCCO1 | 0 |
| S[C@@H]1[C@H]2CO[C@@H]1C2 | 62 |
| SCC1C[C]OC1 | 158 |

| isomer | energy |
|---|---|
| C=C=C=C(Cl)C(=C)F | 0 |
| C=C=C1CC(F)=C1Cl | 4 |
| C=CC1=C(Cl)C(F)=C1 | 76 |
| C=C=C1[C@@H]2[C@H](F)[C@@]12Cl | 118 |

| isomer | energy |
|---|---|
| COC(=N)/C=C\NP | 0 |
| COC1=CC(P)NN1 | 153 |
| COC1=[NH+][N-]C(P)C1 | 231 |
| C[OH+]C1=CC(P)N[N-]1 | 456 |

| isomer | energy |
|---|---|
| S[C@@]12SBOC[C@H](CCS1)S2 | 0 |
| OC[C@@]12BS[C@@](S)(SCC1)S2 | 27 |
| SC1(S)SCCC2(BOC2)S1 | 63 |
| S=C(S)SC1(CCS)BOC1 | 84 |
| S=C(S)SCCC1(S)BOC1 | 89 |
| SC1(S)SCCC2([BH2-][O+]=C2)S1 | 185 |

| isomer | energy |
|---|---|
| CCC(C)(CF)C(N)=S | 0 |
| CC(CF)CCC(N)=S | 2 |
| CC(CF)CCC(=N)S | 47 |
| C[C@@]1(CF)CC[C@@]1(N)S | 91 |
| C[C@@]1(CF)CC[C@@]1([NH3+])[S-] | 162 |

| isomer | energy |
|---|---|
| O[C@@H]1N[C@H](F)CS1 | 0 |
| ON1CCSC1F | 172 |
| OC1SCCN1F | 210 |
| O=CN(F)CCS | 222 |
| O=CSCCNF | 230 |

| isomer | energy |
|---|---|
| CCCCCN(C=O)C=O | 0 |
| CCC1CCN(C=O)CO1 | 33 |
| CCC(CCN=C=O)OC | 83 |
| C=CC(CC)OCNC=O | 110 |
| C/C=C/OCN(C=O)CC | 115 |
| C=CC(CC)OC/N=C/O | 159 |